Easiest reactions found, calculated (gas phase, electronic energies; products apart; ±0.6 kcal/mol)

product, barrier, reaction energy (kcal/mol)

O=C1ON=C2CC2S1
N#CCC=S.O=C=O	15	-75  (loss of carbon dioxide)
O=C=S.O=NC1=CC1	54	34  (retro-[4+2] cycloaddition)